Isomers, calculated energies in kcal/mol (gas phase, electronic energies; best shapes found; ±0.5 kcal/mol)

CC1=CNC(=O)C1 < CC(C)=CN=C=O < C[C@@H]1C[C@H]1N=C=O < C=C1C=NC(O)C1 < CC1=CC(O)N=C1 < C=C(C)/C=N\C=O
0.0, 9.2, 22.2, 22.9, 23.4, 28.9

CS(=O)CS(C)(=O)=O < C[S+](O)C=S(C)(=O)[O-] < [CH2-][S+](O)CS(C)(=O)=O < CS(=O)C=S(C)(=O)O < C=S(=O)(O)CS(C)=O < [CH2-][S+]1CS(C)(=O)(O)O1
0.0, 20.8, 29.4, 38.2, 41.5, 74.0